[R]CC=N with hydrogen fluoride (addition): calculated barriers against R (electronic energies, gas phase; relative to separate molecules; lowest routes found; machine-learned potential, ±0.5 kcal/mol)

R = benzyl: F.N=CCCc1ccccc1 → NC(F)CCc1ccccc1

barrier relative to R = H, reaction energy (kcal/mol)
methoxy: -2.1, -17.4
propynyl: -0.7, -16.8
methoxymethyl: -0.5, -17.4
H: 0.0, -17.0
isopropyl: 0.0, -16.7
4-chlorophenyl: 0.2, -17.9
dimethylphosphino: 0.3, -16.3
trimethylsilyl: 0.3, -15.7
benzyl: 1.3, -17.2
bromo: 1.6, -17.0
isopropenyl: 1.6, -16.5
2-oxopropyl: 1.7, -15.7
methylthio: 1.9, -16.7
trifluoromethyl: 5.0, -15.9
(R = H: 27.7 kcal/mol)